[R]C1C=CCC1 with water (addition): computed barriers for 9 substituents R (electronic energies, gas phase; relative to separate molecules; closed-shell steps only; lowest routes found; from a machine-learned potential)

R = 4-chlorophenyl: Clc1ccc(C2C=CCC2)cc1.O → O[C@H]1CCC[C@@H]1c1ccc(Cl)cc1

| R | barrier (kcal/mol) | reaction energy (kcal/mol) |
|---|---|---|
| mercapto | 56.2 ± 0.5 | -12.5 ± 0.5 |
| propargyl | 56.6 ± 0.4 | -11.3 ± 0.4 |
| bromo | 57.1 ± 0.5 | -10.9 ± 0.5 |
| trifluoromethoxy | 58.9 ± 0.8 | -11.7 ± 0.8 |
| trifluoromethyl | 59.1 ± 0.7 | -11.8 ± 0.7 |
| cyano | 59.1 ± 0.6 | -12.3 ± 0.6 |
| 4-chlorophenyl | 60.8 ± 0.9 | -11.1 ± 0.9 |
| 4-(trifluoromethyl)phenyl | 60.9 ± 1.1 | -11.7 ± 1.1 |
| acetoxy | 63.0 ± 0.4 | -14.6 ± 0.4 |